Calculated reaction energies (gas phase, no zero-point energy; reactants and products apart; machine-learned potential)

{
  "reactant": "OC1OC=CNS1",
  "reactions_kcal_mol": [
    {
      "product": "O=CO/C=C\\[NH2+][S-]",
      "reaction_energy": 13.6,
      "error": 0.5
    },
    {
      "product": "N=CC=O.OC=S",
      "reaction_energy": 2.8,
      "error": 0.5,
      "type": "retro-[4+2] cycloaddition"
    },
    {
      "product": "O=CCNSC=O",
      "reaction_energy": -7.5,
      "error": 0.5
    },
    {
      "product": "O=CSN/C=C\\O",
      "reaction_energy": -5.5,
      "error": 0.5
    },
    {
      "product": "O=CO/C=C\\NS",
      "reaction_energy": -5.1,
      "error": 0.5
    },
    {
      "product": "N/C=C\\OC(O)=S",
      "reaction_energy": -18.1,
      "error": 0.5
    },
    {
      "product": "OC1OC[C]NS1",
      "reaction_energy": 30.5,
      "error": 0.5,
      "type": "[1,2] hydrogen shift"
    }
  ]
}

---

{
  "reactant": "C#CC(C)=C(C)C",
  "reactions_kcal_mol": [
    {
      "product": "C=C=C(C)C(=C)C",
      "reaction_energy": -1.1,
      "error": 0.3,
      "type": "[1,5] hydrogen shift"
    },
    {
      "product": "C=C1CC(C)=C1C",
      "reaction_energy": -7.2,
      "error": 0.3
    },
    {
      "product": "CC=C=C=C(C)C",
      "reaction_energy": 7.5,
      "error": 0.3,
      "type": "[1,3] shift of a group"
    }
  ]
}

---

{
  "reactant": "C[C@H]1OCC[C@@](C)(S)O1",
  "reactions_kcal_mol": [
    {
      "product": "CC(=S)CCOC(C)O",
      "reaction_energy": 8.0,
      "error": 0.7
    },
    {
      "product": "C=C1CCOC(C)O1.S",
      "reaction_energy": 19.3,
      "error": 0.6,
      "type": "loss of hydrogen sulfide"
    },
    {
      "product": "C=COCCC(C)(O)S",
      "reaction_energy": 14.0,
      "error": 0.6
    },
    {
      "product": "C=COC(C)(S)CCO",
      "reaction_energy": 21.7,
      "error": 0.6
    },
    {
      "product": "C=C[C@@](C)(S)O[C@@H](C)O",
      "reaction_energy": 14.0,
      "error": 0.7
    }
  ]
}

---

{
  "reactant": "C/C=C1/NN1C.C=N/C(P)=C\\O",
  "reactions_kcal_mol": [
    {
      "product": "CC(CN/C(P)=C\\O)C1=NN1C",
      "reaction_energy": -17.1,
      "error": 0.8,
      "type": "addition"
    },
    {
      "product": "C=N[C@](P)(C=O)[C@H](C)[C@@H]1NN1C",
      "reaction_energy": -25.8,
      "error": 0.8,
      "type": "addition"
    }
  ]
}